Reactions found by calculation (electronic energies, gas phase; reactants and products apart; closed-shell steps only; from a machine-learned potential, ±3 kJ/mol)

reactant: O[B:3](O)[CH:2]1CCCC[CH2:1]1
product: C1CC[CH:2]=[CH:1]C1.O[BH:3]O
bonds: broken C1-H4, C2-B3; formed B3-H4
barrier: 283 kJ/mol
reaction energy: 118 kJ/mol

reactant: OB(C1CC[CH2:2][CH2:1]C1)[OH:3]
product: OB1C(C[CH3:1])CC[CH2:2][O:3]1
bonds: broken C1-C2, O3-H4; formed C1-H4, C2-O3
barrier: 479 kJ/mol
reaction energy: 37 kJ/mol

* * *

reactant: C[C:1]1([NH:2][OH:3])OCC(=O)C1=[O:4]
product: C[C:1]1=C([OH:4])C(=O)CO1.[NH:2]=[O:3]
bonds: broken C1-N2, O3-H5; formed O4-H5
barrier: 168 kJ/mol
reaction energy: 97 kJ/mol

reactant: C[C:1]1([NH:2]O)C(=O)C(=O)C[O:3]1
product: C/[C:1](C(=O)C(=O)C[OH:3])=[N:2]\O
bonds: broken C1-O3, N2-H4; formed O3-H4
barrier: 222 kJ/mol
reaction energy: -32 kJ/mol

reactant: C[C:1]1([NH:2]O)OCC(=[O:3])[C:4]1=O
product: C/[C:1](OCC([OH:3])=[C:4]=O)=[N:2]\O
bonds: broken C1-C4, N2-H5; formed O3-H5
barrier: 228 kJ/mol
reaction energy: 71 kJ/mol

reactant: CC1([NH:1]O)OCC(=O)[C:2]1=[O:3]
product: C[C@]12OCC(=O)[C@@:2]1([OH:3])[N:1]2O
bonds: broken N1-H4; formed N1-C2, O3-H4
barrier: 245 kJ/mol
reaction energy: 51 kJ/mol

reactant: CC1(NO)O[CH2:1]C(=[O:2])C1=O
product: CC1(NO)O[CH:1]=C([OH:2])C1=O
bonds: broken C1-H3; formed O2-H3
barrier: 331 kJ/mol
reaction energy: -27 kJ/mol

* * *

reactant: CCSC1O[NH:1]1.C[SiH2]O[C:3]#[CH:2]
product: CCSC1O[N:1]1[C:3](O[SiH2]C)=[CH2:2]
bonds: broken N1-H4; formed N1-C3, H4-C2
barrier: 185 kJ/mol
reaction energy: -195 kJ/mol

* * *

reactant: c1c[n:2][cH:1]cc1C1CCCCC1
product: c1c[nH+:2][c-:1]cc1C1CCCCC1
bonds: broken C1-H3; formed N2-H3
barrier: 398 kJ/mol
reaction energy: 182 kJ/mol